[R]CN=C=N with azide ion (hydrogen transfer between molecules): computed barriers for 5 substituents R (electronic energies, gas phase; relative to the pair in contact; products in contact; lowest routes found; ±0.7 kcal/mol)

R = cyanomethyl: N#CCCN=C=N.[N-]=[N+]=[N-] → N#CCCN=C=[N-].[N-]=[N+]=N

| R | barrier relative to R = H (kcal/mol) | reaction energy (kcal/mol) |
|---|---|---|
| 4-(trifluoromethyl)phenyl | 1.4 | 0.9 |
| cyanomethyl | 4.7 | 2.8 |
| carboxy | 4.4 | 6.0 |
| H | 0.0 | 1.5 |
| propynyl | -1.0 | -0.7 |
(R = H: 2.2 kcal/mol)